Calculated reaction path (gas phase, no zero-point energy; from a machine-learned potential, ±2 kJ/mol)

FC1=C(NS)C1 → C=C(F)[C]NS (ring opening)

Reactant (Å):
F -2.11 0.91 0.93
C -1.16 0.09 0.54
C -0.06 -0.10 -0.10
N 1.00 0.27 -0.88
S 1.34 1.92 -1.07
C -0.84 -1.34 0.36
H 1.81 -0.32 -0.81
H 1.68 2.24 0.19
H -0.45 -1.93 1.19
H -1.36 -1.93 -0.40

Transition state (Å), 56 kJ/mol above it:
F -1.84 1.04 0.55
C -1.19 -0.05 0.14
C -0.19 -0.31 -0.69
N 0.87 0.34 -1.16
S 1.35 1.92 -0.70
C -0.92 -1.22 0.87
H 1.48 -0.13 -1.80
H 2.10 1.57 0.36
H -0.69 -1.15 1.93
H -1.11 -2.19 0.45

Product (Å), at -32 kJ/mol:
F -0.20 0.75 1.23
C -0.37 -0.41 0.52
C 0.24 -0.58 -0.78
N 0.76 0.42 -1.41
S 0.87 2.19 -1.10
C -1.12 -1.37 1.07
H 1.19 0.23 -2.30
H 1.33 2.09 0.14
H -1.62 -1.21 2.02
H -1.23 -2.30 0.54

Bond lengths, start to saddle to product (Å; atoms in order): C3–C6 1.53, 1.95, 2.43


C=C(NC)N(C)OC → C/N=C(\C)NC.C=O (loss of formaldehyde)

Reactant (Å):
C -0.03 -0.78 1.56
C -0.02 -0.70 0.21
N -1.08 -1.06 -0.59
C -2.40 -1.18 -0.02
N 1.11 -0.33 -0.53
C 2.28 0.11 0.20
O 0.77 0.60 -1.56
C 0.34 1.85 -1.04
H 0.83 -0.50 2.14
H -0.88 -1.19 2.08
H -1.02 -0.66 -1.51
H -2.67 -0.31 0.59
H -2.46 -2.06 0.61
H -3.12 -1.29 -0.82
H 2.09 0.93 0.89
H 2.66 -0.74 0.77
H 3.03 0.41 -0.53
H -0.03 2.41 -1.90
H 1.17 2.40 -0.58
H -0.46 1.72 -0.31

Transition state (Å), 127 kJ/mol above it:
C -0.15 -0.31 1.27
C 0.07 -0.82 -0.01
N -0.95 -1.33 -0.78
C -2.33 -1.11 -0.40
N 1.21 -0.62 -0.68
C 2.40 -0.25 0.05
O 0.76 1.26 -1.30
C 0.20 1.97 -0.33
H 0.70 -0.11 1.91
H -1.11 -0.41 1.75
H -0.75 -1.24 -1.76
H -2.58 -0.05 -0.26
H -2.57 -1.65 0.52
H -2.97 -1.51 -1.18
H 2.26 0.55 0.79
H 2.79 -1.13 0.57
H 3.14 0.09 -0.67
H -0.79 2.37 -0.58
H 0.86 2.70 0.15
H -0.10 1.22 0.57

Product (Å), at -137 kJ/mol:
C -0.41 -0.32 1.85
C -0.01 -0.60 0.43
N -1.00 -1.12 -0.38
C -2.39 -0.73 -0.21
N 1.15 -0.43 -0.08
C 2.25 0.01 0.77
O 0.60 2.27 -3.56
C 0.85 1.56 -2.62
H 0.46 -0.16 2.48
H -0.98 -1.15 2.25
H -0.69 -1.18 -1.33
H -2.56 0.34 -0.36
H -2.74 -0.99 0.78
H -2.99 -1.28 -0.93
H 2.05 0.98 1.23
H 2.46 -0.71 1.57
H 3.14 0.10 0.16
H 0.10 1.34 -1.85
H 1.83 1.10 -2.48
H -1.04 0.57 1.90

Bond lengths, start to saddle to product (Å; atoms in order): N5–O7 1.43, 2.03, 4.45; C8–H20 1.09, 1.21, 5.00; C1–H20 3.15, 1.68, 1.09


CC(C)(C)C/C(O)=C/SN → CC(C)(C)CC(=O)C=S.N (loss of ammonia)

Reactant (Å):
C -1.50 0.53 -1.33
C -0.04 0.90 -1.10
C 0.57 1.38 -2.42
C 0.04 2.04 -0.08
C 0.76 -0.33 -0.64
C 0.37 -0.90 0.69
O 0.90 -0.22 1.74
C -0.41 -1.98 0.83
S -0.98 -2.71 2.32
N 0.31 -2.33 3.41
H -1.96 0.15 -0.42
H -1.59 -0.24 -2.10
H -2.07 1.40 -1.66
H 0.03 2.24 -2.81
H 0.54 0.59 -3.17
H 1.62 1.67 -2.28
H -0.43 1.76 0.86
H 1.08 2.29 0.14
H -0.46 2.92 -0.47
H 1.82 -0.06 -0.59
H 0.65 -1.11 -1.40
H 0.82 -0.80 2.52
H -0.75 -2.50 -0.06
H 0.90 -3.14 3.56
H -0.09 -2.05 4.29

Transition state (Å), 77 kJ/mol above it:
C -1.48 0.40 -1.45
C -0.08 0.91 -1.11
C 0.60 1.36 -2.40
C -0.18 2.09 -0.15
C 0.79 -0.21 -0.51
C 0.34 -0.70 0.85
O 0.88 -0.21 1.89
C -0.61 -1.73 0.94
S -1.14 -2.19 2.48
N 0.56 -2.38 3.27
H -2.01 0.09 -0.55
H -1.43 -0.45 -2.13
H -2.06 1.18 -1.94
H 0.02 2.15 -2.89
H 0.70 0.53 -3.11
H 1.60 1.75 -2.20
H -0.67 1.80 0.78
H 0.81 2.48 0.10
H -0.76 2.90 -0.61
H 1.81 0.16 -0.39
H 0.80 -1.05 -1.21
H 0.94 -1.45 2.89
H -0.82 -2.38 0.10
H 1.05 -3.18 2.92
H 0.51 -2.39 4.28

Product (Å), at +24 kJ/mol:
C -1.62 0.55 -1.35
C -0.15 0.93 -1.20
C 0.41 1.31 -2.57
C -0.02 2.12 -0.25
C 0.69 -0.26 -0.68
C 0.27 -0.73 0.69
O 0.79 -0.31 1.71
C -0.84 -1.76 0.75
S -1.67 -2.10 2.09
N 1.31 -2.68 3.77
H -2.08 0.33 -0.39
H -1.73 -0.33 -1.99
H -2.17 1.37 -1.81
H -0.13 2.16 -2.98
H 0.33 0.48 -3.27
H 1.47 1.59 -2.50
H -0.41 1.89 0.74
H 1.02 2.43 -0.14
H -0.58 2.97 -0.65
H 1.73 0.05 -0.61
H 0.61 -1.08 -1.39
H 1.08 -1.78 3.36
H -1.05 -2.27 -0.18
H 2.23 -2.60 4.18
H 0.66 -2.82 4.53

Changing bonds at start, saddle and product (Å; atoms numbered as listed): O7–H22 0.98, 1.60, 2.23; S9–N10 1.73, 1.88, 3.47; N10–H22 1.84, 1.08, 1.01